Calculated reaction path (gas phase, no zero-point energy; ±0.7 kcal/mol)

C#CC(N)(C(=O)Br)P1CC1 → C1=PC1.C=C=C(N)C(=O)Br

Start (Å)
C 2.40 0.24 -0.42
C 1.32 -0.26 -0.22
C 0.02 -0.87 0.01
N 0.14 -1.98 0.92
C -0.59 -1.18 -1.38
O -0.30 -0.69 -2.41
Br -2.08 -2.47 -1.27
P -1.27 0.30 0.81
C -0.27 1.80 1.19
C -0.95 1.85 -0.14
H 3.35 0.67 -0.59
H -0.76 -2.42 1.07
H 0.78 -2.68 0.56
H -0.68 2.39 1.99
H 0.81 1.69 1.20
H -1.80 2.50 -0.26
H -0.32 1.74 -1.02

Saddle point (Å), 49 kcal/mol above the start
C 1.62 0.88 -0.89
C 1.16 -0.28 -0.64
C 0.15 -1.10 -0.25
N 0.23 -1.75 1.01
C -0.67 -1.65 -1.39
O -0.73 -1.23 -2.49
Br -1.80 -3.19 -0.88
P -1.53 0.66 0.28
C -0.44 1.62 1.43
C -0.62 2.08 0.02
H 2.52 1.29 -1.29
H -0.62 -2.26 1.21
H 1.01 -2.39 1.04
H -0.92 2.13 2.26
H 0.52 1.16 1.67
H -0.80 3.04 -0.44
H 0.69 1.64 -0.59

Product (Å), +30 kcal/mol from the start
C 1.84 0.75 -0.95
C 1.14 -0.30 -0.64
C 0.34 -1.31 -0.32
N 0.26 -1.89 0.95
C -0.58 -1.77 -1.39
O -0.67 -1.32 -2.49
Br -1.72 -3.28 -0.87
P -2.14 1.01 0.35
C -0.80 1.75 1.44
C -1.28 2.39 0.19
H 2.81 0.67 -1.42
H 0.10 -2.88 0.93
H 1.04 -1.65 1.54
H -1.09 2.17 2.40
H 0.17 1.27 1.44
H -1.08 3.28 -0.38
H 1.45 1.74 -0.75

Bond lengths, start to saddle to product (Å; atoms in order): C3-P8 1.92, 2.49, 3.46; C10-H17 1.08, 1.51, 2.96; C1-H17 3.16, 1.24, 1.09